Lowest calculated barriers found (electronic energies, gas phase; reactants and products apart; closed-shell steps only; machine-learned potential)

product, barrier, reaction energy (kcal/mol)

From CCN1CC[C@@H](C)[C@H]1NO
CCN1CCC(C)C1.N=O	95.0 ± 0.7	34.0 ± 2.1
CCCCN(/C=N/O)CC	97.1 ± 0.7	3.0 ± 0.7

From ClCSCCl.NNC1CBO1
NNC(CCSCCl)OBCl	49.0 ± 0.8	-53.4 ± 0.8

From C[C@@]1(F)O[C@]2(N)N[C@@H]21
C/C(F)=C/NC(N)=O	25.7 ± 0.6	-49.1 ± 0.6
C[C@](O)(F)[C@H]1N=C1N	28.7 ± 0.6	-13.6 ± 0.6
C[C@@]1(F)OC(=N)[C@@H]1N	38.9 ± 0.6	-26.8 ± 0.6

From C[C@@H](O)[C@@H](C)[SiH2]N
C/C=C/C.N[SiH2]O	34.6 ± 0.5	-14.0 ± 0.5
C/C=C(\C)[SiH2]N.O	66.5 ± 0.5	11.6 ± 0.5  (loss of water)
C=CC(C)[SiH2]N.O	68.7 ± 0.5	14.8 ± 0.5  (loss of water)
CC=O.CC[SiH2]N	84.0 ± 0.5	14.2 ± 0.5  (loss of acetaldehyde)
C.CC(C=O)[SiH2]N	85.7 ± 0.5	9.1 ± 0.5  (loss of methane)